Computed reactant, transition state and product (gas phase, no zero-point energy; ±0.5 kcal/mol)

C#CC1(NC)CO1 → C#C/C(CO)=N\C

14
reactant, positions in Å
C -1.34 1.50 -1.61
C -0.76 0.98 -0.69
C -0.06 0.36 0.41
N -0.04 -1.05 0.39
C 0.64 -1.61 -0.77
C 0.06 1.08 1.68
O 1.17 1.06 0.78
H -1.85 1.96 -2.42
H 0.36 -1.39 1.25
H 0.09 -1.35 -1.67
H 0.65 -2.69 -0.68
H 1.67 -1.25 -0.88
H -0.43 2.04 1.80
H 0.19 0.50 2.59

14
transition state, 26.0 kcal/mol above the reactant
C -1.42 1.47 -1.58
C -0.81 0.89 -0.71
C -0.15 0.30 0.40
N 0.39 -0.88 0.29
C 0.58 -1.65 -0.92
C 0.12 1.04 1.71
O 1.46 1.00 1.75
H -1.95 1.97 -2.35
H 1.00 -1.05 1.09
H -0.12 -1.32 -1.67
H 0.42 -2.70 -0.70
H 1.60 -1.51 -1.28
H -0.34 2.04 1.61
H -0.42 0.51 2.52

14
product, -20.3 kcal/mol relative to the reactant
C -1.85 1.21 -1.32
C -1.00 0.74 -0.60
C -0.00 0.21 0.29
N 0.77 -0.77 0.05
C 0.70 -1.47 -1.21
C 0.12 0.90 1.63
O 1.12 0.31 2.41
H -2.59 1.61 -1.96
H 1.48 -0.41 1.87
H -0.06 -1.08 -1.89
H 0.50 -2.52 -1.01
H 1.67 -1.41 -1.69
H 0.34 1.96 1.46
H -0.85 0.84 2.14

Changing bonds at start, saddle and product (Å; atoms numbered as listed): C3-O7 1.45, 2.22, 2.41; N4-H9 1.01, 1.02, 1.99; O7-H9 2.62, 2.21, 0.97


C=C(C)OC1(OC)CCC1 → CC(C)=O.COC1=CCC1 (loss of acetone)

24
reactant, positions in Å
C 1.43 -2.31 -0.06
C 0.27 -1.68 0.11
C -0.74 -2.04 1.15
O -0.11 -0.72 -0.81
C 0.14 0.67 -0.55
O -0.06 1.32 -1.75
C -1.40 1.23 -2.23
C -0.57 1.24 0.70
C 0.79 1.19 1.44
C 1.50 1.00 0.08
H 1.71 -3.12 0.61
H 2.10 -2.04 -0.86
H -0.89 -1.23 1.86
H -0.42 -2.92 1.70
H -1.70 -2.24 0.67
H -1.44 1.85 -3.12
H -1.66 0.21 -2.48
H -2.10 1.61 -1.49
H -0.88 2.27 0.50
H -1.41 0.68 1.11
H 1.06 2.07 2.01
H 0.89 0.31 2.07
H 2.27 0.24 0.01
H 1.86 1.94 -0.34

24
transition state, 39.8 kcal/mol above the reactant
C 1.43 -1.93 -0.18
C 0.04 -1.76 -0.09
C -0.74 -2.40 1.03
O -0.56 -0.95 -0.85
C 0.25 1.12 -0.50
O 0.04 1.51 -1.74
C -1.33 1.56 -2.14
C -0.54 1.40 0.76
C 0.81 1.18 1.50
C 1.47 0.84 0.15
H 1.94 -2.59 0.50
H 1.90 -1.77 -1.15
H -1.44 -1.69 1.46
H -0.09 -2.80 1.81
H -1.32 -3.23 0.61
H -1.35 2.08 -3.09
H -1.70 0.54 -2.23
H -1.92 2.11 -1.41
H -0.90 2.43 0.81
H -1.35 0.71 0.98
H 1.18 2.08 1.97
H 0.82 0.36 2.23
H 1.58 -0.44 0.13
H 2.44 1.17 -0.20

24
product, -0.6 kcal/mol relative to the reactant
C 0.85 -2.00 -1.22
C -0.34 -1.83 -0.32
C -0.16 -2.27 1.11
O -1.39 -1.36 -0.71
C 0.44 1.32 -0.05
O 0.53 1.30 -1.39
C -0.70 1.55 -2.07
C -0.72 1.59 0.87
C 0.33 1.37 2.01
C 1.35 1.11 0.92
H 1.13 -3.05 -1.26
H 0.61 -1.64 -2.22
H -1.11 -2.20 1.65
H 0.58 -1.63 1.59
H 0.21 -3.29 1.15
H -0.47 1.58 -3.13
H -1.42 0.76 -1.87
H -1.11 2.52 -1.77
H -1.13 2.60 0.83
H -1.53 0.86 0.83
H 0.51 2.26 2.62
H 0.10 0.53 2.67
H 1.69 -1.44 -0.82
H 2.40 0.89 0.92

Changing bonds at start, saddle and product (Å; atoms numbered as listed): O4-C5 1.43, 2.25, 3.31; C10-H23 1.09, 1.28, 3.10; C1-H23 2.68, 1.53, 1.09


CC(=C=C=S)C1(C)CC1 → CC1=C(C)C(=C=S)CC1 ([1,3] shift of a group)

19
reactant, positions in Å
C -0.75 -1.91 -0.59
C -0.30 -0.77 0.27
C -0.36 -0.86 1.60
C -0.41 -0.91 2.86
S -0.47 -0.99 4.44
C 0.19 0.46 -0.40
C 0.33 0.44 -1.90
C 1.18 1.31 0.38
C -0.23 1.78 0.24
H -1.58 -1.60 -1.22
H 0.05 -2.24 -1.24
H -1.07 -2.75 0.03
H -0.62 0.24 -2.39
H 0.68 1.41 -2.25
H 1.05 -0.31 -2.23
H 1.94 1.80 -0.20
H 1.48 0.93 1.34
H -0.43 2.59 -0.44
H -0.87 1.71 1.10

19
transition state, 41.4 kcal/mol above the reactant
C -0.96 -1.89 -0.72
C -0.39 -0.72 0.07
C -0.68 -0.67 1.42
C -1.09 -0.69 2.60
S -1.57 -0.63 4.12
C 0.42 0.21 -0.54
C 0.63 0.24 -2.02
C 1.20 1.20 0.28
C 0.21 2.01 1.03
H -1.83 -1.57 -1.30
H -0.23 -2.31 -1.40
H -1.28 -2.67 -0.03
H -0.07 -0.38 -2.57
H 0.53 1.27 -2.38
H 1.65 -0.08 -2.27
H 1.79 1.83 -0.40
H 1.89 0.69 0.95
H -0.53 2.57 0.48
H 0.08 1.90 2.10

19
product, -34.7 kcal/mol relative to the reactant
C -1.27 -1.62 -0.49
C -0.45 -0.46 -0.05
C -0.70 0.21 1.22
C -1.60 -0.14 2.11
S -2.68 -0.55 3.17
C 0.57 0.14 -0.69
C 1.16 -0.22 -2.01
C 1.15 1.28 0.11
C 0.25 1.39 1.36
H -2.32 -1.34 -0.58
H -0.94 -2.01 -1.45
H -1.22 -2.43 0.24
H 0.67 -1.07 -2.47
H 1.10 0.63 -2.70
H 2.23 -0.45 -1.91
H 1.16 2.20 -0.47
H 2.19 1.07 0.38
H -0.31 2.33 1.36
H 0.81 1.34 2.29

Bond lengths, start to saddle to product (Å; atoms in order): C6-C9 1.52, 2.40, 2.42; C3-C9 2.97, 2.85, 1.52